Loss of propene: 6 computed examples (gas phase, electronic energies; products apart; closed-shell steps only; from a machine-learned potential, ±0.6 kcal/mol)

reaction energy, barrier in kcal/mol
C=CCC(C)(O)C(=C)O → C=C(O)C(=C)O.C=CC: 20, 58
CCNC#CCC(C)C → C=C=CNCC.C=CC: 24, 62
CCC[C@@]1(C#N)C=C[C@@H]1C → C=CC.CC1C=CC1=C=N: 53, 73
C=CCC(C)(O)C(=C)O → C=C(O)C(C)=O.C=CC: 4, 80
CCCN(S)[SiH](C)Br → C=CC.C[SiH](Br)NS: 20, 82
CCN(C)COCC(C)C → C=CC.CCN(C)COC: 28, 93